Lowest calculated barriers found (electronic energies, gas phase; reactants and products apart; from a machine-learned potential)

{"reactant": "C#N.CC(C)[SiH2]Cl", "reactions_ev": [{"product": "C=N[SiH](Cl)C(C)C", "barrier": 1.84, "reaction_energy": -1.12, "error": 0.02, "type": "addition"}, {"product": "CC(C)[SiH2]/N=C\\Cl", "barrier": 1.88, "reaction_energy": 0.34, "error": 0.02}, {"product": "CC(C)[SiH](Cl)C#N.[H][H]", "barrier": 2.43, "reaction_energy": -0.25, "error": 0.02}, {"product": "CCC.N#C[SiH2]Cl", "barrier": 2.61, "reaction_energy": -0.35, "error": 0.02}, {"product": "CC(C)/C=N\\[SiH2]Cl", "barrier": 2.82, "reaction_energy": -0.92, "error": 0.02}]}

---

{"reactant": "C#N.[SiH3]Cl", "reactions_ev": [{"product": "[SiH3]/N=C\\Cl", "barrier": 1.85, "reaction_energy": 0.31, "error": 0.01}, {"product": "C=N[SiH2]Cl", "barrier": 1.85, "reaction_energy": -1.08, "error": 0.02, "type": "addition"}, {"product": "N#C[SiH2]Cl.[H][H]", "barrier": 2.47, "reaction_energy": -0.15, "error": 0.01}, {"product": "[CH]N[SiH2]Cl", "barrier": 2.61, "reaction_energy": 0.55, "error": 0.01, "type": "addition"}]}

---

{"reactant": "CN(C)[SiH2]Cl.F", "reactions_ev": [{"product": "CN(C)[SiH2]F.Cl", "barrier": 1.08, "reaction_energy": -0.43, "error": 0.02}, {"product": "CN(C)[SiH](F)Cl.[H][H]", "barrier": 1.32, "reaction_energy": -1.37, "error": 0.02}]}

---

{"reactant": "F.N#Cc1ccc([SiH2]Cl)cc1", "reactions_ev": [{"product": "N=C(F)c1ccc([SiH2]Cl)cc1", "barrier": 2.03, "reaction_energy": -0.23, "error": 0.03, "type": "addition"}, {"product": "N#CC1=CC[C@H]([Si@H](F)Cl)C=C1", "barrier": 2.33, "reaction_energy": -1.35, "error": 0.04}, {"product": "N#CC1=CC=C([SiH2]Cl)C(F)C1", "barrier": 2.79, "reaction_energy": 0.79, "error": 0.03, "type": "addition"}]}

---

{"reactant": "C#C[SiH2]Cl.F", "reactions_ev": [{"product": "C#C[SiH2]F.Cl", "barrier": 1.23, "reaction_energy": -0.4, "error": 0.02}, {"product": "C#C[SiH](F)Cl.[H][H]", "barrier": 1.39, "reaction_energy": -1.31, "error": 0.02}, {"product": "C=C(Cl)[SiH2]F", "barrier": 1.47, "reaction_energy": -1.44, "error": 0.02}, {"product": "C#C.F[SiH2]Cl", "barrier": 1.68, "reaction_energy": -1.08, "error": 0.02}, {"product": "F/C=C/[SiH2]Cl", "barrier": 2.17, "reaction_energy": -0.92, "error": 0.02, "type": "addition"}]}

---

{"reactant": "C[SiH2]Cl.F", "reactions_ev": [{"product": "C[SiH2]F.Cl", "barrier": 1.21, "reaction_energy": -0.37, "error": 0.01}, {"product": "C[SiH](F)Cl.[H][H]", "barrier": 1.28, "reaction_energy": -1.35, "error": 0.01}, {"product": "C.F[SiH2]Cl", "barrier": 1.56, "reaction_energy": -1.45, "error": 0.01}]}